Hydrogen transfer between molecules, calculated barrier and reaction energy (gas phase, electronic energies; relative to separate molecules; products in contact; machine-learned potential)

(barrier, reaction energy; kJ/mol)
COC1=NCS1.O=CCC(=S)Cl>>COC1=[NH+]CS1.O=C/C=C(/[S-])Cl  56 ± 4  36 ± 4
COC1=NCS1.O=CCC(=S)Cl>>COC1=[NH+]CS1.O=C/C=C(\[S-])Cl  60 ± 4  -5 ± 4
CC(=O)C1CC1.[CH2-][S+](C)C>>C=C([O-])C1CC1.C[S+](C)C  61 ± 3  3 ± 3
C=C=NCS.N=N/C(Cl)=C\N>>C=C=NC[S-].N/N=C(\Cl)C=[NH2+]  73 ± 3  44 ± 3
CN/C=C\N=O.N[SiH](O)CCl>>CN/C=C\[N-]O.[NH2+]=[Si](O)CCl  194 ± 9  147 ± 9